[R]C1C=CCC1 with phosphaethene (addition): calculated barriers for 6 substituents R (gas phase, electronic energies; relative to separate molecules; lowest routes found; ±0.7 kcal/mol)

R = chloromethyl: C=P.ClCC1C=CCC1 → CP[C@H]1C=CC[C@@H]1CCl

barrier, kcal/mol
C=P.CCC1C=CCC1 → CC[C@H]1CC=C[C@@H]1PC: 16.5
C=P.ClCC1C=CCC1 → CP[C@H]1C=CC[C@@H]1CCl: 16.6
C=P.COCC1C=CCC1 → COC[C@H]1CC=C[C@@H]1PC: 16.6
C=P.Clc1ccc(C2C=CCC2)cc1 → CP[C@H]1C=CC[C@@H]1c1ccc(Cl)cc1: 16.6
C=P.O=C(O)CC1C=CCC1 → CP[C@H]1C=CC[C@@H]1CC(=O)O: 21.5
C1=CCCC1.C=P → CPC1C=CCC1: 21.7